Computed reactions, easiest found (gas phase, no zero-point energy; relative to separate molecules; machine-learned potential, ±1.1 kcal/mol)

C=P.O=C1C=C(c2ccncc2)C(=O)N1
- O=C1NC(=O)[C@H]2CP[C@H]3C=NC=CC3=C12: barrier 11.3 kcal/mol; energy change -24.0 kcal/mol
- CPOC1=NC(=O)C(c2ccncc2)=C1: barrier 23.2 kcal/mol; energy change -15.2 kcal/mol
- CPOC1=NC(=O)C=C1c1ccncc1: barrier 23.3 kcal/mol; energy change -14.0 kcal/mol
- O=C1N=C(OCP)C=C1c1ccncc1: barrier 36.5 kcal/mol; energy change 4.3 kcal/mol
- O=C1NC2=CC1(c1ccncc1)CPO2: barrier 40.5 kcal/mol; energy change 23.0 kcal/mol